Computed activation energies (gas phase, no zero-point energy; relative to separate molecules; closed-shell steps only)

Reactions of BC.NCC1=CC1

| product | barrier (kcal/mol) |
|---|---|
| CB/C=C(\C)CN | 15.8 ± 0.5 |
| CBC1=C(CN)C1.[H][H] | 18.4 ± 0.5 |

* * *

Reactions of CC(=O)O.O=C(O)CC1=CC1

| product | barrier (kcal/mol) |
|---|---|
| CC(=O)O[C@@H]1C[C@H]1CC(=O)O | 26.5 ± 0.5 |
| CC(O)(O)C1C/C1=C/C(=O)O | 34.9 ± 0.5 |

* * *

Reactions of CC#CC1=CSC1C

| product | barrier (kcal/mol) |
|---|---|
| CC#C/C(C=S)=C\C | 25.9 ± 0.6 |
| CC#C/C(C=S)=C/C | 33.3 ± 0.6 |
| C=CSC=C=C=CC | 59.6 ± 0.6 |

* * *

Reactions of COCCC(C)C(C)=S

| product | barrier (kcal/mol) |
|---|---|
| C=CC(C)C(C)=S.CO | 71.9 ± 0.6 |
| C=CCCOC.CC=S | 72.4 ± 2.1 |

* * *

Reactions of CP(C)C1=CC1.Nc1ccccc1

| product | barrier (kcal/mol) |
|---|---|
| CP(C)C1=C[C@@H]1[C@H]1CC=CC=C1N | 42.8 ± 0.9 |
| CP(C)C1(C2C=CC=C(N)C2)C=C1 | 56.6 ± 0.9 |
| CP(CC1C=CCC=C1N)C1=CC1 | 81.2 ± 0.9 |

* * *

Reactions of CCC1(O)[SiH2]CCN1P

| product | barrier (kcal/mol) |
|---|---|
| CCC(=O)[SiH2]CCNP | 43.8 ± 0.7 |
| CC[C-]1[SiH2]CC[N+]1=[PH2]O | 44.7 ± 0.6 |
| C=C[SiH2]C(O)(CC)NP | 69.5 ± 0.6 |
| CC.O=C1[SiH2]CCN1P | 87.5 ± 0.6 |